Isomers by computed energy, kcal/mol (gas phase, electronic energies; best shapes found; machine-learned potential, ±0.6 kcal/mol)

FC1CCCC(=C=S)C1 < F[C@@H]1C[C@@H]2C[C@]2(C=S)C1 < C=CC(F)CC(=C)C=S < C=CCC(F)CC#CS
0.0, 5.1, 18.8, 36.4

---

CC1(N)NCSCO1 < CC(=N)OCSCN < C=NC(C)(N)OCS
0.0, 5.2, 16.2

---

NP1[C@@H](O)C[C@H]1C(F)=S < NP1[C@@H](CC=O)[C@]1(F)S < NP1/C(=C(/F)S)CC1O
0.0, 5.9, 9.5

---

C=N/C([SiH2]OC)=C(\C)F < CO[SiH]1/C(=C(\C)F)N1C < C=C(F)[C@@H]1N(C)[Si@@H]1OC < C=C(F)/C(=N\C)[SiH2]OC < CO[SiH2]C1=C(F)CN1C
0.0, 3.7, 3.8, 7.3, 21.6

---

O=C(O)CC(=O)B(O)O < O=C(O)/C=C(/O)B(O)O < O=C1CC(O)(O)OB1O < O=C(C=C(O)O)B(O)O
0.0, 4.5, 13.8, 18.1

---

CCCC(C)=C=C=NS < CC/C=C(\C)C#CNS < CC(=C=CNS)C1CC1
0.0, 5.2, 7.8